Computed reactions, easiest found (gas phase, no zero-point energy; products apart; from a machine-learned potential)

C=C(O)C(O)(CC)OC

| product | reaction energy (kJ/mol) | barrier (kJ/mol) | kind |
|---|---|---|---|
| C=C(O)C(=O)CC.CO | +21 ± 2 | 182 ± 2 | loss of methanol |
| CC[C@]1(OC)O[C@]1(C)O | +29 ± 2 | 239 ± 2 |  |
| C=O.CC/C(O)=C(/C)O | +78 ± 2 | 240 ± 2 | loss of formaldehyde |
| CCC(O)(OC)C(C)=O | -54 ± 2 | 255 ± 2 | [1,3] hydrogen shift |
| CC[C@]1(OC)O[C@@]1(C)O | +25 ± 2 | 270 ± 2 |  |
| C=C.CO/C(O)=C(/C)O | +134 ± 2 | 284 ± 2 | loss of ethylene |
| CC[C@]1(O)OC[C@@]1(C)O | -19 ± 2 | 408 ± 2 |  |

C#CC(=O)[C@H]1N[C@@H]1C=C

| product | reaction energy (kJ/mol) | barrier (kJ/mol) | kind |
|---|---|---|---|
| C#C/C([O-])=C/[NH+]=C/C=C | -6 ± 3 | 130 ± 9 | ring opening |
| C#C/C(O)=C/N=C\C=C | -37 ± 3 | 201 ± 3 |  |